Loss of hydrogen fluoride, calculated reaction energy (electronic energies, gas phase; products apart, ions in contact; closed-shell steps only; ±2 kJ/mol)

(reaction energy; kJ/mol)
COC(=O)/C=[NH+]/[B-](F)(F)F | COC(=O)/C=N/B(F)F.F | +188
C[C@]1(P)CCC(O)=N[C@]1(F)Cl | CC1(P)CC=C(O)N=C1Cl.F | +92
CC1([C@H](F)[C@@H](O)Br)CC1 | CC1(/C=C(/O)Br)CC1.F | +65
Cc1ccc(CC(F)=S)cc1 | Cc1ccc(C=C=S)cc1.F | +73
C=C(F)CC(=C)F | C#CCC(=C)F.F | +113
FC(F)(F)CC([SiH3])=S | F.FC(F)=CC([SiH3])=S | +106
CN[C@]1(Cl)CC[C@@](C)(F)N1 | C=C1CCC(Cl)(NC)N1.F | +86
O=S([O-])CC(F)F | F.[O-]S1=CC(F)O1 | +136
CCCC(C)(F)ON | C=C(CCC)ON.F | +91
NNCN(F)CS | F.NN/C=N/CS | -178
NNCN(F)CS | F.NNC/N=C\S | -140
FC(F)CC=S | F.F/C=C\C=S | +68
C=C1CC(F)=C1CF | C=C1C=C(F)C1=C.F | +48
C[C@H]1CCC[C@@H]1F | CC1C=CCC1.F | +56
NCC(=S)CCF | C=CC(=S)CN.F | +39